Loss of formaldehyde: 15 computed examples (electronic energies, gas phase; products apart; closed-shell steps only; ±0.6 kcal/mol)

(reaction energy, barrier; kcal/mol)
- CC(O)(CO)/N=C/Cl → C/C(O)=N\CCl.C=O: +15, 53
- COP(=O)(O)OCNC(C)=O → C=O.COP(=O)(O)OC(C)=N: +37, 47
- CCC(=C=C(O)SC)OC → C=O.CCC#CC(O)SC: +19, 55
- C=C=C=C(CC)N(C)OC → C=C=C/C(CC)=N\C.C=O: -31, 32
- CC(/C=C/ON)CO → C=O.CC/C=C/ON: +21, 92
- CC(C)OCOCO → C=O.CC(C)OCO: +17, 51
- CC(C)(CO)/N=C/OP → C=O.CC(C)/N=C/OP: +21, 95
- C=C(COC)SC=O → C=C([S-])/C=[O+]/C.C=O: +62, 72
- CC(C)=C(BO)CCO → C=C(BO)C(C)C.C=O: +20, 49
- CSCN(C)C(S)CO → C=O.CSCN(C)CS: +18, 89
- OCN=C=CNCO → C=O.NC=C=NCO: +20, 47
- COP(=O)(O)OCO → C=O.COP(=O)(O)O: +17, 20
- CC(/C=C/ON)CO → C/C=C\CON.C=O: +24, 52
- C=C(COC)SC=O → C=C(C)SC=O.C=O: +8, 48
- COC1(O)C=C1Cl → C=O.OC1=C(Cl)C1: +20, 49